Calculated reactions, lowest barriers found (electronic energies, gas phase; products apart; closed-shell steps only; machine-learned potential, ±0.5 kcal/mol)

**C=C(C)OC(C)=N**
- CC#N.CC(C)=O: Ea = 32.4 kcal/mol, ΔE = -6.9 kcal/mol
- C#CC.CC(N)=O: Ea = 50.5 kcal/mol, ΔE = 15.2 kcal/mol
- C#CC.CC(=N)O: Ea = 78.0 kcal/mol, ΔE = 25.8 kcal/mol

---

**NCC(=O)/C=C/C(O)C1CCC1**
- C1CCC1.NCC(=O)/C=C/C=O: Ea = 91.5 kcal/mol, ΔE = 17.5 kcal/mol
- NC/C(O)=C\[C@H]1[C@H](O)C12CCC2: Ea = 102.6 kcal/mol, ΔE = 19.9 kcal/mol